Computed activation energies (electronic energies, gas phase; relative to the pair in contact; from a machine-learned potential, ±0.7 kcal/mol)

reaction, barrier (kcal/mol)
C=CC=S(=O)([O-])Cl.CO>>CO.[CH-]=CCS(=O)(=O)Cl  39.5
C=CC=S(=O)([O-])Cl.CO>>C=CC=S(=O)([O-])CO.Cl  86.3